Calculated barriers (electronic energies, gas phase; relative to separate molecules; closed-shell steps only; from a machine-learned potential)

product, barrier (kJ/mol)

Start: C=C=N/C(=C\C=O)SC
C=C1N=C(SC)C=CO1	20 ± 3  (ring closure (ring of 6))
C=C/N=C(\C=C=O)SC	78 ± 3  ([1,5] hydrogen shift)
C=C1N=C(SC)CC1=O	163 ± 3
C=C/N=C(/C=C/[O-])[S+]=C	201 ± 9  ([1,5] hydrogen shift)
C#C/N=C(/C=C/[O-])[SH+]C	224 ± 3  ([1,5] hydrogen shift)

* * *

Start: N[C@@H](F)[C@@H](F)C1CC1
F.N=CC(F)C1CC1	194 ± 2  (loss of hydrogen fluoride)
C/C=C/[C@H](F)[C@@H](N)F	306 ± 9
C=C(C)[C@H](F)[C@@H](N)F	312 ± 9
F.NC(F)C=C1CC1	317 ± 2  (loss of hydrogen fluoride)
[NH3+]C(F)[C-](F)C1CC1	332 ± 2  ([1,3] hydrogen shift)
CC/C=C(/F)C(N)F	342 ± 9
CC/C=C\F.N=CF	347 ± 3

* * *

Start: C=C1OC(=O)C[C@@]12C[C@H]2C
C=CCC1=C(C)OC(=O)C1	152 ± 2
C/C=C\C1=C(C)OC(=O)C1	269 ± 9
CC(=O)[C@@]1(C=C=O)C[C@H]1C	366 ± 2

* * *

Start: C[BH-](C)[OH+]CC(C)(C)C
CBO.CCC(C)(C)C	325 ± 3

* * *

Start: C#CP1CCC1.N/C=C\ON
C=C(C(C=N)ON)P1CCC1	135 ± 3  (addition)
N/C=C(/CC#P1CCC1)ON	262 ± 3  (addition)

* * *

Start: CC(F)[SiH2]N.CC/C(O)=N\C
CC[C@@H](O)N(C)[Si@H](N)[C@H](C)F	132 ± 3  (addition)
CC/C(=N\C)O[SiH2]N.CCF	197 ± 3
C.CC/C(O)=N/[Si@@H](N)[C@@H](C)F	318 ± 3

* * *

Start: CC(CF)OP.C[C@@H]1[C@H]2C[C@@]12O
C[C@H](C[C@H]1CC(=O)[C@@H]1C)OP.F	284 ± 4

* * *

Start: C=C1O[C@@H](C)[C@@H]1C
C[C@@H]1CC(=O)[C@H]1C	224 ± 8  ([1,3] shift of a group)

* * *

Start: O=c1cc(S)cc[nH]1
Oc1cc(S)ccn1	156 ± 2  (hydrogen shift)
O=C1CC(=S)C=CN1	235 ± 2  ([1,3] hydrogen shift)
O=C1CC(S)=CC=N1	302 ± 2  ([1,5] hydrogen shift)

* * *

Start: CC[C@@H]1C([SiH3])=CC[C@H]1C
C=C.CC1C=C([SiH3])CC1	257 ± 3  (loss of ethylene)
CCC1=C[C@H]([SiH3])C[C@H]1C	331 ± 9

* * *

Start: CC[C@@](OF)(OBr)[C@H](C)Br
CC[C@@](F)(OBr)O[C@H](C)Br	125 ± 3
CCO[C@@](F)(OBr)[C@H](C)Br	152 ± 4
CC[C@@]([O-])(OBr)[C@H](C)[Br+]F	172 ± 9  ([1,4] shift of a group)

* * *

Start: CC(O)N1OCCC(Br)=C1N
CC=O.NC1=NOCCC1Br	139 ± 3  (loss of acetaldehyde)
C=CO.NC1=NOCCC1Br	202 ± 3
CC(O)N1OCC=CC1=[NH2+].[Br-]	304 ± 3  (loss of bromide)